Calculated reaction path (electronic energies, gas phase; ±0.5 kcal/mol)

N[C@H]1CN2O[C@H]12 → NCCN=C=O

12
reactant, positions in Å
N -0.355 1.043 -1.224
C -0.538 0.016 -0.217
C 0.636 -0.975 -0.055
N 1.010 -0.399 1.289
O -0.266 -0.639 2.041
C -0.170 0.459 1.197
H 0.476 0.896 -1.777
H -1.142 1.100 -1.850
H -1.532 -0.420 -0.272
H 1.451 -0.781 -0.750
H 0.420 -2.038 -0.003
H -0.231 1.454 1.616

12
transition state, 34.5 kcal/mol above the reactant
N -0.453 0.989 -1.156
C -0.501 -0.084 -0.237
C 0.771 -0.929 -0.119
N 1.116 -0.458 1.221
O -0.847 -0.323 2.204
C -0.133 0.321 1.303
H 0.376 1.040 -1.722
H -1.290 1.155 -1.686
H -1.434 -0.638 -0.267
H 1.582 -0.759 -0.835
H 0.551 -1.999 -0.119
H 0.019 1.402 1.409

12
product, -77.3 kcal/mol relative to the reactant
N -0.331 0.338 -1.908
C -0.557 0.111 -0.487
C 0.654 -0.602 0.094
N 0.499 -0.862 1.507
O -0.020 0.315 3.498
C 0.229 -0.206 2.478
H 0.305 1.110 -2.052
H -1.195 0.579 -2.374
H -1.428 -0.531 -0.371
H 1.554 -0.008 -0.068
H 0.792 -1.552 -0.413
H -0.743 1.024 0.090

Bond lengths, start to saddle to product (Å; atoms in order): C2-C6 1.53, 1.64, 3.08; N4-O5 1.50, 2.20, 2.37; C6-H12 1.08, 1.10, 2.86; C2-H12 2.35, 2.28, 1.10


CCC(C=C(C)C)OCO → CC/C=C/C(C)C.O=CO (loss of formic acid)

26
reactant, positions in Å
C 2.476 -0.800 1.966
C 1.543 -1.294 0.872
C 0.649 -0.199 0.318
C -0.290 -0.729 -0.719
C -1.602 -0.480 -0.828
C -2.410 -1.110 -1.924
C -2.383 0.417 0.087
O 1.529 0.783 -0.258
C 0.898 1.989 -0.565
O 0.476 2.691 0.578
H 3.091 -1.612 2.352
H 1.910 -0.384 2.801
H 3.135 -0.023 1.585
H 0.900 -2.091 1.251
H 2.119 -1.714 0.044
H 0.105 0.269 1.140
H 0.171 -1.375 -1.460
H -3.212 -1.721 -1.505
H -2.886 -0.346 -2.541
H -1.795 -1.741 -2.563
H -2.908 1.172 -0.503
H -1.769 0.934 0.817
H -3.149 -0.156 0.614
H -0.006 1.827 -1.154
H 1.627 2.559 -1.137
H 1.259 2.905 1.091

26
transition state, 44.9 kcal/mol above the reactant
C 2.616 -0.823 1.974
C 1.641 -1.542 1.052
C 0.443 -0.717 0.700
C -0.391 -1.031 -0.352
C -1.397 -0.142 -0.763
C -2.080 -0.395 -2.082
C -2.238 0.628 0.222
O 1.400 0.838 -0.213
C 0.578 1.620 -0.810
O 0.064 2.705 -0.068
H 3.450 -1.472 2.235
H 2.122 -0.528 2.901
H 3.004 0.071 1.495
H 1.284 -2.455 1.538
H 2.138 -1.847 0.131
H 0.074 -0.069 1.484
H -0.018 -1.735 -1.089
H -2.953 -1.031 -1.927
H -2.431 0.537 -2.525
H -1.416 -0.890 -2.788
H -2.575 1.569 -0.210
H -1.711 0.856 1.143
H -3.118 0.029 0.465
H -0.442 0.947 -1.092
H 0.866 1.952 -1.813
H 0.560 2.699 0.755

26
product, -9.1 kcal/mol relative to the reactant
C 2.025 -1.098 2.113
C 1.089 -1.786 1.122
C -0.008 -0.880 0.654
C -0.266 -0.604 -0.626
C -1.364 0.277 -1.151
C -2.268 -0.525 -2.089
C -2.182 0.957 -0.063
O 2.958 1.351 -0.304
C 1.907 1.895 -0.487
O 1.223 2.575 0.445
H 2.771 -1.795 2.495
H 1.465 -0.712 2.966
H 2.548 -0.269 1.639
H 0.647 -2.664 1.601
H 1.655 -2.146 0.261
H -0.613 -0.425 1.432
H 0.356 -1.072 -1.385
H -2.787 -1.306 -1.531
H -3.016 0.118 -2.553
H -1.690 -1.003 -2.879
H -2.937 1.602 -0.510
H -1.555 1.567 0.586
H -2.696 0.216 0.552
H -0.892 1.064 -1.755
H 1.367 1.917 -1.437
H 1.734 2.513 1.264

Changing bonds at start, saddle and product (Å; atoms numbered as listed): C3-O8 1.44, 2.04, 3.83; C9-H24 1.09, 1.25, 3.18; C5-H24 2.82, 1.49, 1.10


CCC(C)C(=S)CCN → C=C(S)C(C)CC.C=N

24
reactant, positions in Å
C 0.509 -1.589 1.512
C 1.235 -0.342 1.028
C 0.355 0.911 1.034
C 1.190 2.164 0.758
C -0.793 0.825 0.053
S -2.335 0.964 0.561
C -0.472 0.613 -1.399
C -0.602 -0.862 -1.858
N -1.914 -1.470 -1.770
H -0.345 -1.835 0.883
H 1.175 -2.451 1.522
H 0.133 -1.442 2.525
H 1.652 -0.499 0.030
H 2.086 -0.144 1.683
H -0.092 1.010 2.024
H 1.700 2.104 -0.203
H 0.572 3.060 0.764
H 1.952 2.268 1.531
H 0.549 0.934 -1.612
H -1.153 1.216 -2.001
H -0.286 -0.896 -2.902
H 0.099 -1.480 -1.300
H -2.583 -0.942 -2.316
H -2.256 -1.439 -0.817

24
transition state, 38.5 kcal/mol above the reactant
C 0.669 -1.492 1.308
C 1.345 -0.160 1.019
C 0.362 1.009 0.935
C 1.114 2.340 0.911
C -0.572 0.925 -0.265
S -2.277 0.970 0.026
C -0.076 0.814 -1.524
C -1.190 -1.546 -2.012
N -2.179 -1.542 -1.175
H -0.046 -1.738 0.522
H 1.393 -2.303 1.370
H 0.122 -1.453 2.249
H 1.916 -0.223 0.090
H 2.066 0.057 1.811
H -0.266 0.984 1.828
H 1.781 2.387 0.049
H 0.420 3.177 0.844
H 1.712 2.457 1.814
H 0.989 0.754 -1.703
H -0.715 0.983 -2.377
H -1.299 -1.018 -2.945
H -0.316 -2.167 -1.859
H -2.569 -0.465 -0.860
H -2.011 -2.071 -0.326

24
product, 22.6 kcal/mol relative to the reactant
C 0.723 -1.384 1.326
C 1.416 -0.044 1.129
C 0.447 1.138 1.034
C 1.207 2.456 0.921
C -0.523 0.960 -0.118
S -2.177 0.702 0.423
C -0.157 0.986 -1.403
C -1.277 -2.225 -2.274
N -2.398 -1.906 -1.763
H 0.065 -1.605 0.485
H 1.448 -2.192 1.411
H 0.113 -1.380 2.229
H 2.022 -0.069 0.221
H 2.101 0.143 1.960
H -0.137 1.162 1.960
H 1.834 2.464 0.029
H 0.521 3.300 0.857
H 1.852 2.598 1.787
H 0.877 1.154 -1.671
H -0.867 0.850 -2.205
H -1.094 -1.991 -3.318
H -0.475 -2.722 -1.730
H -2.718 0.457 -0.778
H -2.430 -2.174 -0.780

Changing bonds at start, saddle and product (Å; atoms numbered as listed): C7-C8 1.55, 2.65, 3.51; N9-H23 1.01, 1.19, 2.58; S6-H23 3.46, 1.71, 1.34